Calculated relative energies of isomers, eV (electronic energies, gas phase; best shapes found; from a machine-learned potential)

| isomer | energy |
|---|---|
| C/N=C/CO | 0.00 |
| C/C=[N+](/C)[O-] | 1.25 ± 0.02 |
| C=CN(C)O | 1.59 ± 0.02 |
| CC1ON1C | 1.68 ± 0.02 |

| isomer | energy |
|---|---|
| O=C(CF)C(=O)NCSC=S | 0.00 |
| NCSC(=S)C(=O)C(=O)CF | 0.51 ± 0.03 |
| NCSC1(S)O/C(=C\F)C1=O | 1.55 ± 0.03 |

| isomer | energy |
|---|---|
| O=C1C=C=CCCC1 | 0.00 |
| CCCC#CC=C=O | 0.37 ± 0.01 |
| CCC=C=C=CC=O | 0.63 ± 0.01 |

| isomer | energy |
|---|---|
| C=C/C(C)=N/C1=CC1 | 0.00 |
| C=C/C(C)=N\C1=CC1 | 0.02 ± 0.03 |
| C=C=CCN=C1CC1 | 0.27 ± 0.03 |
| C/C=C/CN=C1C=C1 | 0.31 ± 0.02 |
| CC1=CCN1C1=CC1 | 0.70 ± 0.02 |
| CC12CCN1C21C=C1 | 1.23 ± 0.02 |